Easiest reactions found, calculated (electronic energies, gas phase; products apart; closed-shell steps only)

reaction, barrier, reaction energy (kJ/mol)
COC1CC1(C)C>>C=C(C)CCOC,279 ± 1,-23 ± 1
COC1CC1(C)C>>COC(C)=C(C)C,294 ± 1,-38 ± 1
COC1CC1(C)C>>CCC(C)(C)C=O,309 ± 8,-118 ± 1
COC1CC1(C)C>>C=[O+][CH-]C(C)(C)C,318 ± 1,173 ± 1
COC1CC1(C)C>>C=[O+][CH-]CC(C)C,331 ± 2,164 ± 1
COC1CC1(C)C>>CC1(C)C=C1.CO,348 ± 1,178 ± 1
CC1(C)CCC1Cl>>CC1(C)C=CC1.Cl,257 ± 2,107 ± 2
CC1(C)CCC1Cl>>C=C(C)C1CC1.Cl,258 ± 2,101 ± 2
CC1(C)CCC1Cl>>CC1(C)CC(Cl)C1,321 ± 2,3 ± 2
CC1(C)CCC1Cl>>C=C(C)CCCCl,381 ± 2,-3 ± 2
CC1(C)CCC1Cl>>C=C(C)C(Cl)CC,400 ± 2,-10 ± 2